Easiest reactions found, calculated (gas phase, no zero-point energy; products apart; closed-shell steps only)

product, barrier, reaction energy (kcal/mol)

# CC#Cc1ccnc(CF)n1
C=C1N=CC(F)C(C#CC)=N1	95.3 ± 0.9	26.6 ± 0.8

# FC(F)c1nccc(C2CCC2)n1
FC(F)c1nccn1[C]C1CCC1	132.2 ± 0.9	68.6 ± 0.9

# CC1=C(F)[C@H]2C[C@@H]1O2
CC1=CC[C@H]2O[C@@]12F	29.7 ± 0.6	-29.5 ± 0.6
C[C@]12O[C@H]1CC=C2F	31.0 ± 2.1	-25.9 ± 0.6
CC1=C(F)[C@H]2[CH-][C@@H]1[OH+]2	78.8 ± 0.6	77.7 ± 0.6

# OB(O)c1ncccn1
OB1OC2C=CN=C1N2	83.4 ± 0.6	73.4 ± 0.7
O[B-]1=C2N=CC(C=[NH+]2)O1	97.6 ± 0.7	88.9 ± 0.6

# CC(=N)C/C(C)=C(\N)CO
C=C(N)C(=C)CC(C)=N.O	71.0 ± 0.8	11.6 ± 0.7

# CC/C(Cl)=N/C(C)CCl
C=C(C)/N=C(\Cl)CC.Cl	63.2 ± 0.6	17.0 ± 0.6
C=CCCl.CCC(=N)Cl	75.2 ± 0.6	23.9 ± 0.6
C/C=C(/Cl)NC(C)CCl	75.9 ± 0.6	9.3 ± 0.6
CC/C=N/C(C)C(Cl)Cl	90.5 ± 0.7	9.2 ± 0.6